Easiest calculated reactions found for N=C=NCc1ccccc1, by partner (electronic energies, gas phase; relative to separate molecules; ±0.9 kcal/mol)

| partner | products | barrier (kcal/mol) | reaction energy (kcal/mol) |
|---|---|---|---|
| formic acid | N/C(=N/Cc1ccccc1)OC=O | 13 | -15 |
| ozone | N=C=NCC1=C[C@H]2OOO[C@H]2C=C1 | 14 | -22 |
| hydroxylamine | N=C(NO)NCc1ccccc1 | 27 | -26 |
| silane | [SiH3]N/C=N/Cc1ccccc1 | 35 | -42 |
| borane | BC1(CN=C=N)C=CCC=C1 | 38 | 0 |
| hydrogen cyanide | N=C=NCC1=C[C@H]2C=C[C@@H]1C=N2 | 44 | +23 |